Computed reactant, transition state and product (electronic energies, gas phase; machine-learned potential, ±3 kJ/mol)

CSCO[C@@H]1[C@H]2C=C[C@@H]1C2 → CSCO[C@@H]1C=C[C@@H]2C[C@H]12 ([1,3] shift of a group)

Start (Å)
C -0.1 -2.7 -2.4
S 0.0 -0.9 -2.8
C 1.2 -0.5 -1.5
O 0.7 -0.7 -0.2
C -0.2 0.3 0.2
C -0.6 0.2 1.7
C -1.6 1.4 1.8
C -0.9 2.3 1.2
C 0.4 1.7 0.8
C 0.7 0.9 2.1
H 0.9 -3.1 -2.5
H -0.5 -2.8 -1.4
H -0.8 -3.1 -3.2
H 1.4 0.6 -1.6
H 2.1 -1.1 -1.5
H -1.1 0.4 -0.5
H -0.9 -0.8 2.2
H -2.6 1.4 2.3
H -1.2 3.3 1.0
H 1.1 2.2 0.2
H 0.8 1.4 3.0
H 1.6 0.2 1.9

Saddle point (Å), 165 kJ/mol above the start
C 0.1 -2.6 -2.4
S 0.2 -0.9 -2.8
C 1.3 -0.4 -1.4
O 0.7 -0.6 -0.2
C -0.3 0.3 0.1
C -0.7 0.2 1.6
C -1.5 1.4 1.9
C -1.0 2.4 1.1
C 0.0 1.8 0.3
C 0.6 0.5 2.3
H 1.0 -3.1 -2.5
H -0.3 -2.7 -1.4
H -0.6 -3.1 -3.1
H 1.6 0.6 -1.6
H 2.2 -1.0 -1.4
H -1.1 0.2 -0.6
H -1.1 -0.8 1.9
H -2.3 1.5 2.7
H -1.2 3.4 1.2
H 0.6 2.4 -0.4
H 0.6 1.4 2.9
H 1.2 -0.3 2.7

Product (Å), -64 kJ/mol from the start
C 0.7 -2.7 -2.2
S 0.3 -1.1 -2.8
C 1.2 -0.1 -1.6
O 0.8 -0.2 -0.3
C -0.5 0.5 -0.0
C -1.0 0.0 1.3
C -1.2 1.2 2.2
C -0.7 2.4 1.4
C -0.2 2.0 0.2
C -0.2 0.2 2.5
H 1.8 -2.9 -2.2
H 0.4 -2.8 -1.2
H 0.2 -3.4 -2.8
H 1.2 0.9 -2.0
H 2.2 -0.4 -1.6
H -1.1 0.3 -0.9
H -1.8 -0.8 1.3
H -2.1 1.4 2.8
H -0.6 3.4 1.7
H 0.2 2.6 -0.6
H 0.9 0.5 2.3
H -0.4 -0.5 3.3

Changing bonds at start, saddle and product (Å; atoms numbered as listed): C9–C10 1.56, 2.47, 2.93; C7–C10 2.37, 2.35, 1.51


C=CBN(C(C)=O)C(O)O → C=CBN(C=O)C(C)=O.O (loss of water)

Start (Å)
C -0.2 -3.2 0.5
C -0.1 -2.0 1.0
B -0.2 -0.8 -0.1
N -0.0 0.6 0.0
C -0.1 1.4 -1.1
C -0.6 0.9 -2.4
O 0.2 2.6 -0.9
C 0.3 1.3 1.3
O 0.2 0.5 2.4
O 1.6 1.8 1.2
H -0.2 -3.5 -0.5
H -0.1 -4.1 1.2
H -0.1 -1.8 2.0
H -0.3 -1.2 -1.2
H -1.5 0.4 -2.3
H 0.2 0.3 -2.8
H -0.7 1.8 -3.0
H -0.5 2.1 1.4
H 1.1 0.1 2.5
H 1.6 2.5 0.5

Saddle point (Å), 183 kJ/mol above the start
C -0.0 -3.3 0.5
C -0.1 -2.0 0.9
B -0.2 -0.9 -0.2
N -0.2 0.5 -0.0
C -0.2 1.4 -1.1
C -0.6 0.9 -2.5
O 0.1 2.6 -1.0
C 0.0 1.2 1.2
O 0.0 0.5 2.3
O 1.7 1.5 1.4
H -0.1 -3.5 -0.5
H 0.1 -4.1 1.2
H 0.0 -1.7 2.0
H -0.4 -1.3 -1.3
H -1.6 0.4 -2.4
H 0.1 0.2 -2.9
H -0.8 1.8 -3.1
H -0.4 2.2 1.2
H 1.2 0.9 2.3
H 1.8 2.4 1.5

Product (Å), -2 kJ/mol from the start
C 0.1 -2.9 0.7
C -0.1 -1.6 1.1
B -0.0 -0.6 -0.1
N -0.5 0.8 0.1
C -0.9 1.6 -1.0
C -0.7 1.1 -2.4
O -1.4 2.7 -0.7
C -0.5 1.4 1.4
O 0.1 1.0 2.3
O 2.3 0.3 0.6
H 0.4 -3.2 -0.3
H -0.0 -3.7 1.5
H -0.4 -1.4 2.1
H 0.2 -0.9 -1.2
H -1.2 0.2 -2.5
H 0.4 0.9 -2.5
H -1.0 1.9 -3.0
H -1.2 2.3 1.4
H 1.9 0.5 1.4
H 3.0 -0.4 0.8

Changing bonds at start, saddle and product (Å; atoms numbered as listed): C8–O10 1.39, 1.68, 3.16; O9–H19 0.96, 1.30, 2.01; O10–H19 2.19, 1.18, 0.97


CNC(=O)N(C)P → CNC1(O)PN1C

Start (Å)
C -0.9 1.8 -1.4
N -0.6 1.0 -0.3
C 0.1 -0.2 -0.5
O 0.4 -0.6 -1.6
N 0.4 -0.9 0.6
C 0.0 -0.4 1.9
P 1.3 -2.4 0.5
H -1.5 2.6 -1.1
H -1.4 1.3 -2.2
H 0.0 2.2 -1.9
H -0.6 1.4 0.6
H -1.0 -0.3 2.0
H 0.5 0.5 2.2
H 0.4 -1.2 2.7
H 0.5 -3.0 -0.5
H 2.3 -2.0 -0.4

Saddle point (Å), 190 kJ/mol above the start
C 0.1 1.6 -1.6
N -0.2 0.8 -0.4
C -0.2 -0.5 -0.4
O -0.6 -1.0 -1.5
N -0.3 -1.2 0.8
C -0.5 -0.5 2.0
P 1.3 -2.0 0.5
H -0.0 2.6 -1.4
H -0.7 1.3 -2.3
H 1.1 1.4 -2.0
H 0.1 1.2 0.5
H -1.5 -0.1 2.0
H 0.2 0.2 2.3
H -0.5 -1.3 2.8
H -0.4 -2.0 -1.5
H 2.1 -0.8 0.7

Product (Å), 158 kJ/mol from the start
C 0.4 1.5 -1.6
N -0.2 0.9 -0.4
C -0.2 -0.6 -0.4
O -0.9 -1.0 -1.5
N -0.3 -1.3 0.8
C -0.6 -0.6 2.1
P 1.3 -1.6 0.2
H 0.4 2.5 -1.5
H -0.3 1.2 -2.4
H 1.4 1.1 -1.8
H 0.3 1.2 0.4
H -1.7 -0.2 2.0
H 0.0 0.2 2.3
H -0.5 -1.3 2.9
H -1.2 -1.9 -1.3
H 1.9 -0.4 0.8

Bond lengths, start to saddle to product (Å; atoms in order): P7–H15 1.41, 2.65, 2.91; C3–P7 2.70, 2.36, 1.92; O4–H15 2.70, 0.97, 0.96